Easiest computed reactions found for C#CCCBr, by partner (gas phase, electronic energies; relative to separate molecules; closed-shell steps only; ±0.6 kcal/mol)

| partner | products | barrier (kcal/mol) | reaction energy (kcal/mol) |
|---|---|---|---|
| formaldehyde oxide | BrCCC1=CCOO1 | -0.3 | -79.5 |
| vinyl alcohol | C=C(CC=O)CCBr | 27.6 | -43.6 |
| 2-methoxybutadiene | COC1=CCC(CCBr)=CC1 | 27.8 | -59.4 |
| hydrogen cyanide | N=CC=C=CCBr | 33.7 | -13.0 |
| silane | C=C([SiH3])CCBr | 51.4 | -41.9 |
| hydrazine | C=C(CCBr)NN | 66.7 | -39.1 |